Computed reactions and their energies (gas phase, no zero-point energy; products apart)

reactant: COC(O)(CO)N[SiH3]
product: CO.O=C(CO)N[SiH3]
reaction energy: -1.6 ± 0.6 kcal/mol

reactant: COC(O)(CO)N[SiH3]
product: COC(=N)CO.O[SiH3]
reaction energy: 0.5 ± 0.6 kcal/mol

reactant: COC(O)(CO)N[SiH3]
product: COC(=O)CO.N[SiH3]
reaction energy: -1.9 ± 0.6 kcal/mol

reactant: COC(O)(CO)N[SiH3]
product: COC1(O)CO[SiH2]N1.[H][H]
reaction energy: -8.5 ± 0.6 kcal/mol

reactant: COC(O)(CO)N[SiH3]
product: CO.OC/C(O)=N/[SiH3]
reaction energy: 13.3 ± 0.6 kcal/mol

reactant: COC(O)(CO)N[SiH3]
product: CO.OC/C(O)=N\[SiH3]
reaction energy: 14.1 ± 0.6 kcal/mol

reactant: COC(O)(CO)N[SiH3]
product: CO/C(CO)=N/[SiH3].O
reaction energy: 10.0 ± 0.6 kcal/mol

reactant: COC(O)(CO)N[SiH3]
product: CO.COC(=O)N[SiH3]
reaction energy: -7.2 ± 0.6 kcal/mol

reactant: O=C=C(N=O)C1(CCl)CN1
product: O=NC1=C(CCl)CNC1=O
reaction energy: -37.3 ± 2.1 kcal/mol

reactant: O=C=C(N=O)C1(CCl)CN1
product: O=NC1=C(CCl)NCC1=O
reaction energy: -34.9 ± 0.7 kcal/mol

reactant: O=C=C(N=O)C1(CCl)CN1
product: ClCC1=NC1.O=C=C=NO
reaction energy: 46.8 ± 0.7 kcal/mol

reactant: O=C=C(N=O)C1(CCl)CN1
product: N=C/C(CCl)=C(\C=O)N=O
reaction energy: -7.5 ± 0.7 kcal/mol

reactant: O=C=C(N=O)C1(CCl)CN1
product: O=NC1=C(O)N2CC12CCl
reaction energy: 20.6 ± 0.7 kcal/mol

reactant: O=C=C(N=O)C1(CCl)CN1
product: ClCC1=NC1.O=NC#CO
reaction energy: 78.0 ± 0.7 kcal/mol